Lowest calculated barriers found (gas phase, no zero-point energy; products apart; closed-shell steps only; from a machine-learned potential)

# N/C=C1\C=CC(O)CO1
  C=C/C(=C\N)OCC=O   ΔE 16 ± 1 kcal/mol; Ea = 68 ± 2 kcal/mol
  [NH2+]=CC1=CCC([O-])CO1   ΔE 62 ± 2 kcal/mol; Ea = 69 ± 2 kcal/mol  ([1,3] hydrogen shift)
  NCC1=CC=C(O)CO1   ΔE -2 ± 1 kcal/mol; Ea = 70 ± 1 kcal/mol  ([1,5] hydrogen shift)
  NCC1=C[C@H]2O[C@H]2CO1   ΔE 15 ± 1 kcal/mol; Ea = 71 ± 1 kcal/mol
  N=CC1=CCC(O)CO1   ΔE -6 ± 1 kcal/mol; Ea = 73 ± 1 kcal/mol  ([1,5] hydrogen shift)
  NC(O)C1=CC=CCO1   ΔE -4 ± 1 kcal/mol; Ea = 75 ± 1 kcal/mol  ([1,5] shift of a group)
  N/C=C1\C=C=CCO1.O   ΔE 53 ± 1 kcal/mol; Ea = 86 ± 1 kcal/mol  (loss of water)